Calculated reaction path (gas phase, no zero-point energy; machine-learned potential, ±0.7 kcal/mol)

COC1=N/C(=C\P)CNC1 → COC1CNCC(C=P)=N1 ([1,5] hydrogen shift)

Reactant (Å):
C 0.66 2.80 -0.83
O 1.55 1.69 -0.66
C 0.97 0.54 -0.31
N -0.29 0.46 -0.09
C -0.82 -0.80 0.21
C -2.09 -0.87 0.64
P -3.14 0.62 0.73
C 0.06 -2.00 0.01
N 1.39 -1.67 0.53
C 1.96 -0.58 -0.23
H 1.29 3.63 -1.12
H -0.08 2.59 -1.59
H 0.14 3.02 0.11
H -2.52 -1.83 0.87
H -2.42 1.34 1.70
H -4.06 0.09 1.66
H 0.09 -2.25 -1.06
H -0.34 -2.85 0.55
H 1.99 -2.48 0.48
H 2.24 -0.85 -1.26
H 2.86 -0.21 0.26

Transition state (Å), 64 kcal/mol above it:
C 0.24 2.76 -1.05
O 1.12 1.79 -0.50
C 0.51 0.62 -0.14
N -0.58 0.21 -0.84
C -1.01 -0.98 -0.37
C -2.04 -0.91 0.55
P -2.15 0.70 1.21
C 0.00 -2.10 -0.30
N 0.98 -1.64 0.69
C 1.58 -0.37 0.28
H 0.83 3.66 -1.18
H -0.15 2.43 -2.01
H -0.60 2.95 -0.38
H -2.35 -1.80 1.08
H -0.25 0.86 0.96
H -2.76 0.29 2.44
H 0.44 -2.29 -1.29
H -0.46 -3.02 0.06
H 1.70 -2.33 0.83
H 2.25 -0.46 -0.58
H 2.15 0.04 1.11

Product (Å), at 13 kcal/mol:
C 0.59 2.96 -0.69
O 1.20 1.69 -0.89
C 0.88 0.77 0.12
N -0.54 0.46 0.06
C -0.93 -0.74 0.24
C -2.36 -1.06 0.15
P -3.54 0.13 0.06
C -0.02 -1.91 0.53
N 1.31 -1.45 0.86
C 1.76 -0.44 -0.08
H 0.94 3.60 -1.49
H -0.50 2.88 -0.72
H 0.89 3.38 0.28
H -2.62 -2.11 0.17
H 1.07 1.21 1.11
H -4.63 -0.78 0.01
H -0.04 -2.56 -0.37
H -0.43 -2.49 1.35
H 1.96 -2.22 0.90
H 1.68 -0.76 -1.13
H 2.79 -0.17 0.12

Bond lengths, start to saddle to product (Å; atoms in order): P7–H15 1.41, 1.92, 4.85; C3–H15 4.02, 1.37, 1.10